[1,3] hydrogen shift, calculated (electronic energies, gas phase; closed-shell steps only)

(barrier, reaction energy; kJ/mol)
O=C(NB(O)O)NC(F)(F)F>>OB(O)/N=C(/O)NC(F)(F)F  241 ± 3  86 ± 3
C=NC(=C)C(C)C(=N)F>>C=NC(=C)/C(C)=C(/N)F  299 ± 3  37 ± 3
CC(=O)NNC(=O)Nc1ccc(C(F)(F)F)cc1>>CC(=O)N/N=C(\[O-])[NH2+]c1ccc(C(F)(F)F)cc1  217 ± 5  140 ± 5
COC(S)N(C)C(C)C>>COC([S-])[NH+](C)C(C)C  104 ± 3  49 ± 3
CNC(=O)Nc1ccncc1>>C/N=C(/O)Nc1ccncc1  196 ± 3  75 ± 3
CSCS(C)=O>>[CH2-][S+](O)CSC  213 ± 2  123 ± 2
C=CNC(=O)Nc1ccc(F)cc1>>C/C=N/C(=O)Nc1ccc(F)cc1  283 ± 4  -11 ± 4
NC(=O)Nc1ccncc1>>N/C(O)=N\c1ccncc1  180 ± 3  49 ± 3
CP(C)CS(C)=O>>CP(C)[CH-][S+](C)O  195 ± 2  95 ± 2
CONC(N)=O>>CONC(=N)O  218 ± 2  65 ± 2
COc1ccc(NC(=O)NF)cc1>>COc1ccc([NH2+]/C([O-])=N/F)cc1  207 ± 4  119 ± 4
O=C(NCl)NC(F)F>>O/C(=N/Cl)NC(F)F  176 ± 2  33 ± 2
CC(C)(C)NC(=O)NC(F)F>>CC(C)(C)/N=C(/O)NC(F)F  202 ± 3  80 ± 3
COC(=O)NC(=O)NCC#N>>COC(=O)/N=C(/O)NCC#N  187 ± 3  65 ± 3
COCNC(=O)NCl>>COCN/C(O)=N\Cl  171 ± 2  33 ± 2
NC(=O)NBr>>N/C(O)=N\Br  168 ± 2  26 ± 1
C=CNC(N)=O>>C=CNC(=N)O  198 ± 2  63 ± 2
COc1ccc(NC(=O)NS)cc1>>COC1=CC/C(=N/C(=O)NS)C=C1  341 ± 4  124 ± 4
CNC(=O)Nc1ccco1>>C[NH2+]/C([O-])=N/c1ccco1  190 ± 3  107 ± 3
CN(C)NC(=O)NCC(=O)O>>CN(C)/N=C(\[O-])[NH2+]CC(=O)O  201 ± 3  128 ± 3
CC(C)C(=O)C(C)CCl>>C/C(CCl)=C(\O)C(C)C  299 ± 3  45 ± 3
CC(C)NC(=O)NS>>CC(C)[NH2+]/C([O-])=N/S  207 ± 2  116 ± 2
C=CCNC(=O)Nc1cccs1>>C=CCN/C(O)=N\c1cccs1  180 ± 4  53 ± 4
C=C1N=C(C)N=CN1>>Cc1ncnc(C)n1  227 ± 2  -82 ± 2
C/C(P)=C/C(C)C>>CC(=P)CC(C)C  261 ± 2  -8 ± 2